Computed reactions and their energies (electronic energies, gas phase; reactants and products apart; ±0.9 kcal/mol)

# C#COc1ccccc1.O=[N+]([O-])O
1. ON1OC=C(Oc2ccccc2)O1; energy change -26.2 kcal/mol  ([3+2] cycloaddition)
2. C#COC1=CC(O[N+](=O)[O-])CC=C1; energy change 15.7 kcal/mol  (addition)
3. C#COC1=C[C@H]2ON(O)O[C@H]2C=C1; energy change 23.6 kcal/mol  ([3+2] cycloaddition)
4. C#COC1=CC=C[C@H]2ON(O)O[C@@H]12; energy change 24.5 kcal/mol  ([3+2] cycloaddition)
5. C#CO[C@]12C=CC=C[C@H]1ON(O)O2; energy change 21.1 kcal/mol  ([3+2] cycloaddition)

# C#Cc1cccs1.C=[N+](C)[O-]
1. CN1CC=C(c2cccs2)O1; energy change -47.5 kcal/mol  ([3+2] cycloaddition)
2. CN1CC(c2cccs2)=CO1; energy change -45.9 kcal/mol  ([3+2] cycloaddition)
3. C#CC1=C[C@H]2ON(C)C[C@H]2S1; energy change -12.0 kcal/mol  ([3+2] cycloaddition)
4. C#C[C@]12CN(C)O[C@H]1C=CS2; energy change -8.4 kcal/mol  ([3+2] cycloaddition)
5. C#CC1=CC=CS1=O.C=NC; energy change 7.6 kcal/mol  (substitution at oxygen)